Computed reactions, easiest found (gas phase, electronic energies)

Start: F/C(Cl)=C1/CCC12CO2

| product | barrier (kcal/mol) | reaction energy (kcal/mol) | kind |
|---|---|---|---|
| O=CC1CC/C1=C(/F)Cl | 49.1 ± 2.1 | -21.3 ± 0.6 |  |
| FC1(Cl)OCC2=C1CC2 | 59.4 ± 0.6 | -14.8 ± 0.6 | [1,3] shift of a group |
| O=C1CC/C(=C(/F)Cl)C1 | 61.4 ± 2.1 | -48.9 ± 0.6 |  |
| O=CC1=C(C(F)Cl)CC1 | 64.3 ± 2.1 | -23.0 ± 0.6 |  |
| OCC1=CC/C1=C(/F)Cl | 64.4 ± 0.7 | -8.8 ± 0.6 |  |
| C=C/C(=C1\CO1)C(F)Cl | 83.0 ± 0.7 | -0.6 ± 0.6 |  |
| FC1=C(Cl)CCC12CO2 | 99.6 ± 0.6 | -24.1 ± 0.6 |  |